Isomers by computed energy, kcal/mol (gas phase, electronic energies; best shapes found; machine-learned potential)

CC(=S)/C(S)=C(N)/C(Br)=C\N < C/C(S)=C(\S)C(=N)/C(Br)=C\N < CC(=S)C(=S)/C(N)=C(/Br)CN
0.0, 3.5 ± 0.8, 10.2 ± 0.8

---

CC(C)C(=O)NN < CC(C)/C(O)=N/N < CC(C)=C(O)NN < CC(C)=C([O-])[NH2+]N
0.0, 7.9 ± 0.5, 25.1 ± 0.5, 45.7 ± 0.5

---

C/C=C(\C)C(C)(O)CC < C=C(CC)C(C)(O)CC < C/C=C(/C)C(C)(O)CC < CCC(C)(O)C1(C)CC1 < CC[C@]1(C)O[C@]1(C)CC
0.0, 1.2 ± 0.4, 3.2 ± 0.4, 6.6 ± 0.4, 8.0 ± 0.4

---

NC(O)CC(=O)S < NC(O)CC(O)=S < N[C@H]1C[C@](O)(S)O1 < O[C@H]1C[C@@](O)(S)N1
0.0, 4.7 ± 0.5, 20.6 ± 0.5, 23.7 ± 0.5

---

FC1=CC(F)(F)CC1 < FC1=C[C@H](F)[C@@H](F)C1 < C=C(F)/C=C/C(F)F < C=C(F)/C=C\C(F)F < FC1=CC(C(F)F)C1
0.0, 9.9 ± 0.6, 18.7 ± 0.6, 21.1 ± 0.6, 26.6 ± 0.6

---

C=C(/C=C/C(C)C)CC < C=C(/C=C\C(C)C)CC < CCC1=CC(C(C)C)C1
0.0, 3.7 ± 0.4, 9.4 ± 0.4

---

C#C/C(CN)=C(\C)CC < C=C=C(CN)/C(C)=C/C < CCC(C)C1=C=CNC1 < C#C[C-]1C[NH2+]C1(C)CC
0.0, 0.4 ± 0.6, 19.8 ± 0.6, 62.8 ± 0.6

---

C=C(N)/C=C\CO < N[C@@]12C[C@@H](CO1)C2 < N=C1CC(CO)C1 < NC1=CC(CO)C1 < CC(C=C=N)CO
0.0, 1.8 ± 0.5, 2.9 ± 0.5, 6.0 ± 0.5, 6.2 ± 0.5

---

C=C/C=C/C(=C)CC(=O)O < C=C/C=C\C(=C)CC(=O)O < C=CC1C=C(CC(=O)O)C1
0.0, 3.8 ± 0.4, 13.6 ± 0.4

---

C[C@H]1[C@H]2CO[C@@H]1C2 < C=C/C=C/COC < C=C/C=C\COC < COCC1C=CC1
0.0, 5.9 ± 0.3, 7.4 ± 0.3, 16.9 ± 0.3